[R]CC(Br)CN: computed barriers against R (gas phase, no zero-point energy; products apart; closed-shell steps only; lowest routes found)

R = mercapto: NCC(Br)CS → C=N.SCCBr

barrier, reaction energy (kJ/mol)
propynyl: 364 ± 9, +103 ± 2
carboxy: 368 ± 2, +102 ± 2
mercapto: 442 ± 2, +101 ± 2
2-hydroxyethyl: 445 ± 2, +100 ± 2
H: 447 ± 2, +103 ± 1
oxiranyl: 455 ± 2, +99 ± 2
fluoromethyl: 461 ± 2, +97 ± 2